Calculated reaction energies (gas phase, electronic energies; relative to the pair in contact; products in contact; closed-shell steps only)

**CP(C)C1CO1.[Br-]**

| product | reaction energy (kcal/mol) |
|---|---|
| CP(C)C(Br)C[O-] | +18.4 ± 0.5 |
| C=CP(C)C.[O-]Br | +50.2 ± 0.6 |

**COC1CO1.C[O-]**

| product | reaction energy (kcal/mol) |
|---|---|
| CO.CO[C-]1CO1 | +9.0 ± 0.3 |
| COCC([O-])OC | -33.2 ± 0.3 |
| COC(C[O-])OC | -21.5 ± 0.3 |

**CC(=O)C1CO1.C[O-]**

| product | reaction energy (kcal/mol) |
|---|---|
| C/C([O-])=C1\CO1.CO | +0.8 ± 0.3 |
| C/C([O-])=C1/CO1.CO | +0.9 ± 0.3 |
| COCC([O-])C(C)=O | -29.0 ± 0.3 |

**O=[N+]([O-])C1CO1.O=[N+]=O**

| product | reaction energy (kcal/mol) |
|---|---|
| O=[N+]([O-])OCC1O[N+]1=O | +29.6 ± 0.6 |
| N#[O+].O=[O+]N([O-])C1CO1 | +36.3 ± 0.6 |

**COCC1CO1.[BH4-]**

| product | reaction energy (kcal/mol) |
|---|---|
| B.COCC(C)[O-] | +4.9 ± 0.5 |
| B.[CH2-]C(O)COC | +37.8 ± 2.1 |
| B.COC[CH-]CO | +37.6 ± 2.1 |
| B.COCCC[O-] | +10.3 ± 0.5 |
| BOC.C=CC[O-].[H][H] | -2.9 ± 0.5 |

**C=[O+]C.c1coc(C2CO2)c1**

| product | reaction energy (kcal/mol) |
|---|---|
| C=O.C[o+]1cccc1C1CO1 | +16.4 ± 0.4 |

**C[Si](C)(C)C1CO1.[Cl-]**

| product | reaction energy (kcal/mol) |
|---|---|
| C=C[Si](C)(C)C.[O-]Cl | +51.6 ± 0.6 |

**Nc1ccc(C2CO2)cc1.[BH4-]**

| product | reaction energy (kcal/mol) |
|---|---|
| B.CC([O-])c1ccc(N)cc1 | +2.7 ± 0.8 |
| B.Nc1ccc(CC[O-])cc1 | +8.4 ± 0.8 |
| C=C(O)c1ccc(N)cc1.[BH4-] | -23.2 ± 0.8 |